Calculated reaction energies (gas phase, no zero-point energy; reactants and products apart; from a machine-learned potential)

From C=C(C)SN1CCC1(F)N=O
1. C=C(C)/[S+]=N/CC/C(F)=N\[O-]; ΔE 97 ± 9 kJ/mol  (ring opening)
2. C=C(C)SN1CCC(F)=[N+]1[O-]; ΔE 7 ± 3 kJ/mol  ([1,2] shift of a group)
3. CC(C)=S.O=NC1(F)CC=N1; ΔE 57 ± 3 kJ/mol
From C=C=NC(C)O.CNSC(F)=S
1. C=C(/N=C(/C)O)SC(F)SNC; ΔE -120 ± 4 kJ/mol  (addition)
From C=C(/C=N/C(=C)CC)CO
1. C=C(CO)C1CC(CC)=N1; ΔE 29 ± 3 kJ/mol  (ring closure (ring of 4))
2. CCC1=NC=C(CO)CC1; ΔE -78 ± 3 kJ/mol  (ring closure (ring of 6))
From C=NOC(=O)C(=C)C
1. C#N.C=C(C)C(=O)O; ΔE -140 ± 2 kJ/mol  (loss of hydrogen cyanide)